[1,3] shift of a group: 6 computed examples (gas phase, electronic energies; closed-shell steps only)

(reaction energy, barrier; eV)
B[C@@H]1C(=O)[C@@H]1OC | BOC1=CC1OC | -0.38 ± 0.02 | 0.79 ± 0.02
C/C(Cl)=[O+]/C(C)(C)C | CC(C)=[O+]C(C)(C)Cl | -0.05 ± 0.02 | 2.62 ± 0.03
CCC1=COCC1NC | CC[C@@]1(C=O)C[C@H]1NC | 0.17 ± 0.03 | 2.70 ± 0.09
C/C=C(\Cl)C#CCl | CC=C=C=C(Cl)Cl | 0.23 ± 0.02 | 2.71 ± 0.02
O=C=C(F)C1CCCC1 | O=C1CCCCC=C1F | -0.85 ± 0.03 | 3.08 ± 0.03
CN(C=O)C=O | CO/C=N/C=O | 0.87 ± 0.02 | 3.19 ± 0.02